Isomers, calculated energies in kJ/mol (electronic energies, gas phase; best shapes found; from a machine-learned potential, ±3 kJ/mol)

isomer,energy
CCC1[SiH2]CCC1(C)C,0
C=C(C)CC[SiH2]CCC,64
C=CC(C)(C)C([SiH3])CC,111
CCCC(C)(C)CC=[SiH2],175